Calculated reactions, lowest barriers found (electronic energies, gas phase)

reaction, reaction energy, barrier (eV)
CPC(=N)C1(C=O)CC1>>C/P=C(/N)C1(C=O)CC1,-0.02 ± 0.03,1.89 ± 0.03
CPC(=N)C1(C=O)CC1>>CP1C(=N)C2(CC2)C1O,0.26 ± 0.03,2.25 ± 0.09
CPC(=N)C1(C=O)CC1>>CP1OCC2(CC2)C1=N,-0.71 ± 0.03,2.92 ± 0.09
CPC(=N)C1(C=O)CC1>>C=[PH2]C(=N)C1(C=O)CC1,1.68 ± 0.03,3.12 ± 0.03